Lowest calculated barriers found (gas phase, electronic energies; reactants and products apart; ±0.7 kcal/mol)

**[O-]/C=C1\OC=[S+]1.c1ccsosc1**

| product | reaction energy (kcal/mol) | barrier (kcal/mol) |
|---|---|---|
| O=C[C@@]12O[C@@H](S1)[C@H]1SOSC=C[C@H]12 | -44.0 | 3.0 |

* * *

**C[C@@H]1OC[C@@H]1[C@@H](Cl)NCS**

| product | reaction energy (kcal/mol) | barrier (kcal/mol) |
|---|---|---|
| C[C@@H]1OC[C@@H]1/C=N/CS.Cl | +17.7 | 23.8 |
| C[C@@H]1OC[C@@H]1[C@@H](Cl)[NH2+]C[S-] | +28.1 | 36.8 |
| C=N[C@H](Cl)[C@H]1CO[C@H]1C.S | +22.2 | 50.7 |
| C[C@@H]1OC[C@H](Cl)[C@H]1NCS | -14.2 | 50.9 |
| C=CC(Cl)NCS.CC=O | +7.0 | 63.5 |
| C/C=C\C(Cl)NCS.C=O | +17.3 | 65.2 |
| C[C@@H]1[OH+]C[C-]1[C@@H](Cl)NCS | +80.7 | 91.6 |